Lowest calculated barriers found (gas phase, electronic energies; relative to separate molecules; closed-shell steps only; machine-learned potential)

Start: C1=CCC=C1.NCCF

| product | barrier (kcal/mol) | reaction energy (kcal/mol) |
|---|---|---|
| N[C@@H](CF)[C@H]1C=CCC1 | 50.2 ± 2.1 | -19.7 ± 0.6 |
| FCCNC1CC=CC1 | 50.9 ± 0.6 | -12.4 ± 0.6 |
| FCCNC1C=CCC1 | 55.7 ± 0.6 | -13.2 ± 0.6 |
| NC[C@@H](F)[C@H]1C=CCC1 | 56.1 ± 0.6 | -22.1 ± 0.6 |
| NC[C@@H](F)[C@@H]1C=CCC1 | 56.9 ± 0.7 | -21.8 ± 0.6 |
| NCC[C@@H]1CC=C[C@@H]1F | 78.5 ± 0.7 | -20.8 ± 0.6 |

Start: C1=CCC=C1.FCc1ccc(Cl)cc1

| product | barrier (kcal/mol) | reaction energy (kcal/mol) |
|---|---|---|
| FCC1=CC=C(Cl)[C@@H]2[C@H]1[C@@H]1C=C[C@H]2C1 | 30.4 ± 1.0 | +0.2 ± 1.0 |
| FC[C@@]12C=CC(Cl)=C[C@@H]1[C@@H]1C=C[C@H]2C1 | 34.4 ± 1.0 | +3.3 ± 1.0 |

Start: C1=CCC=C1.FCF

| product | barrier (kcal/mol) | reaction energy (kcal/mol) |
|---|---|---|
| FC(F)C1C=CCC1 | 57.1 ± 0.6 | -24.8 ± 0.6 |
| FC[C@@H]1C=C[C@H](F)C1 | 80.3 ± 0.7 | -17.6 ± 0.6 |
| FC[C@@H]1C=CC[C@@H]1F | 85.0 ± 0.6 | -16.8 ± 0.6 |
| FC[C@@H]1CC=C[C@@H]1F | 87.5 ± 0.6 | -17.0 ± 0.6 |